Calculated reactions, lowest barriers found (electronic energies, gas phase; products apart; machine-learned potential, ±0.6 kcal/mol)

reactant: C=CS[C@@]1(F)C=C[C@@H]1Cl
product: FC1=C[C@@H](CC=S)[C@@H]1Cl
reaction energy: -3.9 kcal/mol
barrier: 33.1 kcal/mol

reactant: C=CS[C@@]1(F)C=C[C@@H]1Cl
product: C=CS/C(F)=C/C=C/Cl
reaction energy: -9.3 kcal/mol
barrier: 35.5 kcal/mol

reactant: C=CS[C@@]1(F)C=C[C@@H]1Cl
product: C=CS/C(F)=C\C=C/Cl
reaction energy: -9.9 kcal/mol
barrier: 41.1 kcal/mol

reactant: C=CS[C@@]1(F)C=C[C@@H]1Cl
product: C=C=S.FC1=CCC1Cl
reaction energy: 21.1 kcal/mol
barrier: 51.0 kcal/mol

reactant: C=CS[C@@]1(F)C=C[C@@H]1Cl
product: C[C@@H]1S[C@]2(F)C(Cl)=C[C@H]12
reaction energy: -8.5 kcal/mol
barrier: 53.3 kcal/mol